Easiest reactions found, calculated (electronic energies, gas phase; relative to separate molecules; products apart, ions in contact; closed-shell steps only)

product, reaction energy, barrier (kcal/mol)

Reactions of NOC1=CCC(=O)O1
NC1CC(=O)OC1=O	-60 ± 1	25 ± 2  ([1,3] shift of a group)
NOC(=O)/C=C\C=O	3 ± 1	56 ± 1
NOC(=O)CC=C=O	3 ± 1	59 ± 1
NOc1ccc(O)o1	16 ± 1	79 ± 1  ([1,3] hydrogen shift)

Reactions of BC1(C)CN1.CCC(F)S
CC1(BF)CN1.CCC=S.[H][H]	-18 ± 1	16 ± 1  (loss of hydrogen)

Reactions of C=CC(=C)C.COC(=O)C1CO1
C=C(C)CCC(C=O)C(=O)OC	-44 ± 1	39 ± 1
C=C(C)CCCC(=O)C(=O)OC	-45 ± 1	39 ± 1
C/C=C(/C)CCOC(=O)C1CO1	-23 ± 1	58 ± 2  (addition)
C=C(C)CCO/C(OC)=C1\CO1	30 ± 1	63 ± 1  (addition)

Reactions of C=C(OC)C(C)(O)NC
C=C(OC)C(C)=O.CN	10 ± 1	37 ± 1  (loss of methylamine)
C=C(OC)/C(C)=N\C.O	13 ± 1	57 ± 1  (loss of water)
CO[C@]1(C)N(C)[C@@]1(C)O	11 ± 1	66 ± 1
C.C=C(OC)C(=O)NC	-8 ± 1	82 ± 1  (loss of methane)

Reactions of C/C=C/[P+](C)(C)C(C)=O
C/C=C/P(C)[O+]=C(C)C	11 ± 1	71 ± 1
C.C=[P+](C)/C=C/C.[C-]#[O+]	42 ± 1	87 ± 1
CC(=O)/[P+](C)=C\C(C)C	29 ± 1	91 ± 1  ([1,3] shift of a group)

Reactions of C/C(=C/F)ON.CC1=CSC1C
CC1=C(C)[C@H]([C@@H](F)[C@@H](C)ON)S1	-34 ± 1	40 ± 1  (addition)
C=C1[C@H](C)S[C@H]1[C@](C)(CF)ON	-28 ± 1	40 ± 1  (addition)

Reactions of C[C@H]1O[C@@H]1CN
CCC(=O)CN	-25 ± 1	61 ± 2
CC(=O)CCN	-26 ± 1	62 ± 2
C/C=[O+]\[CH-]CN	46 ± 1	63 ± 2  (ring opening)
CC(O)/C=C\N	-15 ± 1	64 ± 1

Reactions of FC(F)(F)[C@H]1O[C@@H]1Cc1ccccc1
O=C(Cc1ccccc1)CC(F)(F)F	-26 ± 1	66 ± 2
F.FC(F)=C1OC1Cc1ccccc1	45 ± 1	88 ± 1  (loss of hydrogen fluoride)

Reactions of CC(=O)C(=O)C1=NCNC=N1
C=N/C(=N\C=N)C(=O)C(C)=O	21 ± 1	30 ± 1  (ring opening)
CC(=O)C(=O)C1=NC=NCN1	-3 ± 1	56 ± 1  ([1,5] hydrogen shift)
CC(=O)C(=O)[C@]12N=CN[C@H]1N2	13 ± 1	56 ± 1
C[C@]12O[C@@H]3N=C(C1=O)N2CN3	56 ± 1	66 ± 1
CC(=O)C(=O)C1=NCN2CN12	44 ± 1	76 ± 1
CC(=C=O)OC1N=C=NCN1	63 ± 1	83 ± 1  ([3,3] sigmatropic shift)

Reactions of CC1=C2C(N)=C(C)C2OCO1
C=O.CC(=O)C1=CC(C)=C1N	36 ± 1	44 ± 1  (retro-[4+2] cycloaddition)
CC1=C=C(N)/C(C)=C\OCO1	9 ± 1	52 ± 1  (ring opening)
C=C1OCO[C@H]2C1=C(N)[C@@H]2C	-1 ± 1	71 ± 1  ([1,5] hydrogen shift)
CC1=C2C(=N)[C@H](C)[C@@H]2OCO1	-7 ± 1	82 ± 1  ([1,3] hydrogen shift)
CC(=C=N)C1C=C(C)OCO1	-6 ± 1	86 ± 1
CC1=C/C(=C(/C)OC=O)C1N	-12 ± 1	90 ± 1

Reactions of F[C@]1([SiH3])C=NCC[C@@H]([SiH3])S1
F/C([SiH3])=C/NCCC([SiH3])=S	17 ± 1	50 ± 1
F.[SiH2]=C1C=NCCC([SiH3])S1	22 ± 1	58 ± 1  (loss of hydrogen fluoride)
FC1([SiH3])CNCC=C([SiH3])S1	3 ± 1	68 ± 1
F[C@@H]1/C=N\CC[C@@H]([SiH3])S[SiH2]1	-24 ± 1	72 ± 1
FC([SiH3])(S)/C=N\C/C=C/[SiH3]	20 ± 1	77 ± 1

Reactions of C=N/C(P)=C\O.O=C=S
C=NC(P)(C=O)C(O)=S	14 ± 1	42 ± 1  (addition)
C=NC(=P)C(O)SC=O	20 ± 1	54 ± 1  (addition)
C=NC(=P)C(O)OC=S	26 ± 1	55 ± 1  (addition)